Computed reactions, easiest found (electronic energies, gas phase; reactants and products apart; ±0.6 kcal/mol)

Start: N.O=CCC(=O)OO
  O=CCC(=O)O.[NH3+][O-]   Ea = 19.5 kcal/mol, energy change 2.4 kcal/mol
  NC(O)CC(=O)OO   Ea = 27.2 kcal/mol, energy change -15.4 kcal/mol  (addition)
  NC(O)(CC=O)OO   Ea = 31.9 kcal/mol, energy change -1.0 kcal/mol  (addition)